Computed reactions, easiest found (gas phase, electronic energies; products apart; closed-shell steps only; ±0.03 eV)

From CC(N)C(=O)OC#N
1. CC(N)=C=O.N=C=O; energy change 0.52 eV; Ea = 1.71 eV
2. CC1NC1=O.N#CO; energy change 1.86 eV; Ea = 2.23 eV
3. CC1NC(=N)OC1=O; energy change -1.20 eV; Ea = 2.23 eV
4. C/C(N)=C(\O)OC#N; energy change 0.87 eV; Ea = 3.57 eV
5. N=C1CC(N)C(=O)O1; energy change -0.95 eV; Ea = 3.66 eV


From CC(=O)C#CCC1(F)CC1
1. CC(O)=C=C=CC1(F)CC1; energy change 0.69 eV; Ea = 2.65 eV
2. CC(=O)C#CC=C1CC1.F; energy change 0.88 eV; Ea = 2.90 eV
3. CC(=O)C#CCC1=CC1.F; energy change 1.65 eV; Ea = 3.43 eV
4. C=C=CC(C)=O.FC1=CC1; energy change 2.32 eV; Ea = 3.49 eV


From CN1C=C(C#N)N(C)NC1
1. C=NN(C)C(C#N)/C=N/C; energy change 0.52 eV; Ea = 2.66 eV
2. C/N=C(\C#N)CN(C)C=N; energy change -0.81 eV; Ea = 3.02 eV


From CC#CC(CC)=C(N)N
1. CC=C=C(CC)C(=N)N; energy change -0.16 eV; Ea = 1.90 eV
2. CC#C/C(CC)=C(/[NH-])[NH3+]; energy change 1.68 eV; Ea = 2.27 eV